Calculated reaction energies (gas phase, electronic energies; relative to separate molecules; products apart, ions in contact; closed-shell steps only)

reaction, reaction energy (kJ/mol)
C=CC=C.CS(=O)C1=CC(=O)C=CC1=O>>CS(=O)C1=CC(=O)C2CC=CCC2C1=O,-173 ± 4
C=CC=C.CS(=O)C1=CC(=O)C=CC1=O>>C=C=CCC1C(=O)C=CC(=O)C1S(C)=O,-22 ± 4
CNCOC(O)(Cl)NC>>CNCOC(=O)NC.Cl,-64 ± 3
CNCOC(O)(Cl)NC>>CN.CNCOC(=O)Cl,+11 ± 3
CNCOC(O)(Cl)NC>>CNC(=O)Cl.CNCO,-15 ± 3
CNCOC(O)(Cl)NC>>C/N=C(\Cl)OCNC.O,+39 ± 3
Nc1ccc(C(NF)C(=O)O)cc1>>F.N=C(C(=O)O)c1ccc(N)cc1,-157 ± 4
Nc1ccc(C(NF)C(=O)O)cc1>>N=C(C(=O)O)[C@H]1C=CC(N)=C[C@H]1F,-60 ± 4
Nc1ccc(C(NF)C(=O)O)cc1>>N=C1C=CC(C(NF)C(=O)O)=CC1,+127 ± 4
BOC(C)C(=N)N(C)N>>BO.C=CC(=N)N(C)N,+64 ± 3
NSOCC(N)(Br)NO>>NSOC/C(N)=[NH+]/O.[Br-],-20 ± 3
NSOCC(N)(Br)NO>>N=S.NC(Br)(CO)NO,+137 ± 9
C[C@H]1NN[C@H](Cl)[C@]1(O)F>>C[C@H]1NN=C[C@]1(O)F.Cl,+24 ± 3
C[C@H]1NN[C@H](Cl)[C@]1(O)F>>C[C@H]1NN[C@H](Cl)C1=O.F,+41 ± 3
C[C@H]1NN[C@H](Cl)[C@]1(O)F>>Cc1[nH][nH+]cc1O.F.[Cl-],-41 ± 3
C[C@H]1NN[C@H](Cl)[C@]1(O)F>>CC1NNC(Cl)=C1F.O,+110 ± 3
C[C@H]1NN[C@H](Cl)[C@]1(O)F>>C[C@]1(O)NN[C@H](Cl)[C@H]1F,+8 ± 3
BN(C)CC.CSC(=N)NN>>CCN(C)BNC(NN)SC,-142 ± 3
C=NO[C@H](C)[C@](C)(N)[C@@H](C)N>>C=CN.C=NOC(C)[C-](C)[NH3+],+332 ± 3
C=C(C)C(Nc1cccs1)C(=O)O>>C/C(=C/C(=O)O)CC1C=CSC1=N,-2 ± 4
C=C(C)C(Nc1cccs1)C(=O)O>>C=C(C)/C=C(\[O-])O.N=C1C=CC=[S+]1,+194 ± 9
C=C(C)C(Nc1cccs1)C(=O)O>>C=C1C[C@H]2C=CS[C@@H]2N[C@@H]1C(=O)O,+23 ± 4
C=C(C)C(Nc1cccs1)C(=O)O>>C=C1C[C@]2(CC=CS2)N[C@H]1C(=O)O,+22 ± 4
C=C(C)C(Nc1cccs1)C(=O)O>>C=C(C)[C@H]1N[C@H]2SC=C[C@@H]2OC1=O,+91 ± 4
CCCCCC>>C=CC.CCC,+96 ± 1
CCCCCC>>C=C.CCCC,+107 ± 1
CCCCCC>>C/C=C\CCC.[H][H],+150 ± 1
C=CO.O=C1C=CC(=O)C(c2ccncc2)=C1>>O=CC[C@H]1C(=O)C=CC(=O)[C@@H]1c1ccncc1,-113 ± 5
FB(F)F.O=C1C=CC(=O)C(C(=O)O)=C1>>O=C1C=CC(=O)C(/C(O)=[O+]\[B-](F)(F)F)=C1,-35 ± 4